Hydrogen shift, carried by another molecule: 6 computed examples (electronic energies, gas phase; relative to separate molecules; closed-shell steps only; ±0.6 kcal/mol)

(barrier; kcal/mol)
C=CO.ClCC1CN1 → CC=O.ClCC1CN1: 28
C1CN1.C=CO → C1CN1.CC=O: 25
CSC(F)(F)Cl.N#CC1N=C1F → CSC(F)(F)Cl.N=C=C1N=C1F: 80
C=CN(C)C.O=C(O)CC1CN1 → C=CN(C)C.OC(O)=CC1CN1: 41
C#[N+][O-].N#CC1CN1 → N#CC1CN1.[C-]#[N+]O: 51
C#[N+][O-].FCC1CN1 → FCC1CN1.[C-]#[N+]O: 64